Isomers by computed energy, kcal/mol (electronic energies, gas phase; best shapes found; ±0.7 kcal/mol)

| isomer | energy |
|---|---|
| C#CC#CCC=S | 0 |
| C=C=C=C1CC1=S | 18 |
| C=c1c#cc(=C)s1 | 24 |
| C1C2=C1C1=C(C1)S2 | 55 |

| isomer | energy |
|---|---|
| CO[C@@H](C)C1=C[C@@H](C)SC1 | 0 |
| C=C(CC(C)=S)C(C)OC | 16 |
| C=C(/C=C(/C)S)C(C)OC | 16 |
| C=C/C=C(\CS)C(C)OC | 19 |
| C/C=C/[C@@H](C=S)[C@H](C)OC | 22 |

| isomer | energy |
|---|---|
| CC(Br)=C=NC#CNC(N)=O | 0 |
| CC(Br)=C=NC=C=NC(=N)O | 8 |
| CC(Br)=C=NC#C/N=C(\N)O | 10 |

| isomer | energy |
|---|---|
| CC1(N)CCCP1 | 0 |
| CCC/P=C(/C)N | 9 |
| CCCPC(C)=N | 12 |
| CC(=N)CCCP | 13 |

| isomer | energy |
|---|---|
| C=CC(C)/C(Cl)=C\C=O | 0 |
| C=C/C(C)=C(Cl)/C=C\O | 0 |
| C[C@@]12[C@H]3C[C@H](O)[C@@H]1[C@]32Cl | 17 |

| isomer | energy |
|---|---|
| CO/C(C)=N\C=C(/C)C=S | 0 |
| C=C(N=C=C(C)CS)OC | 23 |
| COC1(C)N=C=C(C)CS1 | 25 |